Substituent effects on [R]c1ccco1 with nitrone ([3+2] cycloaddition), computed (gas phase, no zero-point energy; relative to separate molecules; lowest routes found; from a machine-learned potential, ±0.8 kcal/mol)

R = ethynyl: C#Cc1ccco1.C=[N+](C)[O-] → C#CC1=C[C@H]2ON(C)C[C@H]2O1

| R | barrier (kcal/mol) | reaction energy (kcal/mol) |
|---|---|---|
| 4-methoxyphenyl | 16 | -17 |
| hydroxy | 17 | -22 |
| ethynyl | 17 | -17 |
| 2-oxopropyl | 17 | -18 |
| vinyl | 18 | -18 |
| oxiranyl | 18 | -18 |
| allyl | 18 | -18 |